Calculated reactions, lowest barriers found (electronic energies, gas phase; reactants and products apart; closed-shell steps only; machine-learned potential)

C=CN(/C=C/CC)CN
→ C/C=N/C=C/CC.C=N: activation energy 48.7 ± 0.6 kcal/mol, ΔE 17.0 ± 0.6 kcal/mol
→ C=C/N=C/CCC.C=N: activation energy 50.5 ± 0.6 kcal/mol, ΔE 19.4 ± 0.6 kcal/mol
→ C=C/N=C\CCC.C=N: activation energy 55.6 ± 0.7 kcal/mol, ΔE 23.0 ± 0.6 kcal/mol
→ C=CN/C=C/CC.C=N: activation energy 61.4 ± 0.8 kcal/mol, ΔE 22.2 ± 0.6 kcal/mol
→ CCC1[CH-][N+](CN)=CC1: activation energy 68.0 ± 0.7 kcal/mol, ΔE 18.4 ± 0.6 kcal/mol  (ring closure (ring of 5))

* * *

NC(O)(O)NCCl
→ C=NC(N)(O)O.Cl: activation energy 25.2 ± 0.5 kcal/mol, ΔE 20.2 ± 0.5 kcal/mol  (loss of hydrogen chloride)
→ NC(=O)NCCl.O: activation energy 35.0 ± 0.5 kcal/mol, ΔE -7.5 ± 0.5 kcal/mol  (loss of water)
→ N.O=C(O)NCCl: activation energy 42.5 ± 0.5 kcal/mol, ΔE -8.3 ± 0.5 kcal/mol  (loss of ammonia)

* * *

CC1=CSCC1=N
→ CC1(C=S)CC1=N: activation energy 66.6 ± 2.1 kcal/mol, ΔE 42.8 ± 0.5 kcal/mol  ([1,3] shift of a group)
→ C/C(C=S)=C1/CN1: activation energy 67.1 ± 0.5 kcal/mol, ΔE 44.2 ± 0.5 kcal/mol  ([1,5] shift of a group)
→ C=C1NSC=C1C: activation energy 67.2 ± 2.1 kcal/mol, ΔE 16.8 ± 0.5 kcal/mol  ([1,3] shift of a group)
→ CC1[C]SCC1=N: activation energy 69.2 ± 0.5 kcal/mol, ΔE 50.2 ± 0.5 kcal/mol  ([1,2] hydrogen shift)
→ C=C(C=S)C(C)=N: activation energy 92.8 ± 2.1 kcal/mol, ΔE 21.4 ± 0.5 kcal/mol
→ CS/C=C(/C)C#N: activation energy 94.7 ± 0.5 kcal/mol, ΔE 7.4 ± 0.5 kcal/mol
→ C/C=C/SCC#N: activation energy 104.7 ± 2.1 kcal/mol, ΔE 12.4 ± 0.5 kcal/mol

* * *

C1C2=C1SONO2.C=CC(S)NN
→ C=C[C@@H](S)N[NH2+][C@@]12C[C-]1SONO2: activation energy 17.3 ± 1.0 kcal/mol, ΔE 1.9 ± 1.0 kcal/mol  (addition)
→ C=C[C@@H](NN)S[C@@H]1C[C]SONO1: activation energy 38.0 ± 2.2 kcal/mol, ΔE -41.0 ± 0.9 kcal/mol